Isomers, calculated energies in eV (gas phase, electronic energies; best shapes found; ±0.02 eV)

O[S+](Cc1cccs1)O[BH2-]Cl  0.00
[BH3-][O+]=S(=O)(Cl)Cc1cccs1  2.05
BO[SH](=O)(Cl)Cc1cccs1  2.12

C=C1CC(C)C[SiH2]O1  0.00
C=C1CCC(O[SiH3])C1  0.68
C=C(C)CC(=C)O[SiH3]  1.15

N#CC(=O)/C=C\O  0.00
N#C/C(O)=C/C=O  0.03
N#CC(=O)/C=C/O  0.27
N#CC(=O)CC=O  0.32
N#C/C(O)=C\C=O  0.35
C=COC(=O)C#N  0.37

CCC(NC)C(C)=N  0.00
C/N=C(\C)C(C)NC  0.31
C/N=C/C(C)(C)NC  0.33
CN[C@@H]1C[C@]1(C)NC  0.93